Computed activation energies (gas phase, no zero-point energy; relative to separate molecules; closed-shell steps only)

product, barrier (kcal/mol)

Start: C=C/C=C/C(C)C.P
C/C=C\C(P)C(C)C	34 ± 2
CC(C)C/C=C\CP	38 ± 1
C=CCC(P)C(C)C	50 ± 1
CC(C)/C=C/C(C)P	71 ± 1


Start: C/C=C/B(O)O.P
CCC(P)B(O)O	45 ± 1
CC(P)CB(O)O	46 ± 1
C/C=C/BO.OP	63 ± 1
C/C=C/B(O)O[PH4]	68 ± 1
C/C=C/B(O)OP.[H][H]	73 ± 1
C/C=C/P.OBO	77 ± 1


Start: C[C@@H]1C[C@](N)(F)O[C@]2(N)C[C@@H]12
C[C@H](CC(=O)F)[C@@H]1CC1=N.N	30 ± 1
C[C@@H]1CC(=N)O[C@]2(N)C[C@@H]12.F	32 ± 1
C[C@@H]1C[C@](N)(F)OC(=N)[C@H]1C	32 ± 2
CC(C)C1CC1=N.NC(=O)F	77 ± 1


Start: C=C(C)OC
[CH2-][O+]=C(C)C	61 ± 1
CCC(C)=O	76 ± 1
C#CC.CO	83 ± 1
C=C=C.CO	84 ± 1


Start: C/C=C\SC.FB(F)F
CS[C@@H](F)[C@H](C)B(F)F	31 ± 1
CS[C@@H](B(F)F)[C@H](C)F	35 ± 1


Start: BOC(C)(C)C(O)CC(C)C
BO.CC(C)=C(O)CC(C)C	66 ± 1
BOC(C)(C)/C=C/C(C)C.O	72 ± 1
BOC(C)C.CC(C)CC=O	92 ± 1
BOC(C)C.CC(C)/C=C/O	110 ± 1


Start: C=C/C=C(/C)CC(C)=O
C/C=C\C(C)=C\C(C)=O	41 ± 1
C=C1CC(C)=CCCO1	57 ± 1
CC1=CC(C)OC(C)=C1	58 ± 1
C=C=C[C@@]1(C)C[C@@]1(C)O	59 ± 1
C=C/C=C(/C)CC(=C)O	69 ± 1
C/C=C/C(C)=C/C(C)=O	69 ± 1
C=C=O.C=CCC(=C)C	71 ± 1


Start: C/C(S)=C\B(O)O
CC(=S)CB(O)O	53 ± 1
C[C@@H]1S[C@@H]1B(O)O	56 ± 2
C=C(C)S.O=BO	61 ± 1
C[C@@H](S)[C@@H]1OB1O	74 ± 1
C=C=CB(O)O.S	84 ± 1
C.OB(O)C=C=S	102 ± 1